Computed reactions and their energies (gas phase, electronic energies; products apart; machine-learned potential, ±0.6 kcal/mol)

reactant: C/N=[C:1](/C(N)(N)C[SH:3])[NH2:2]
product: C/N=[C:1]1/C(N)(N)C[S:3]1.[NH3:2]
bonds: broken C1–N2, S3–H4; formed C1–S3, N2–H4
reaction energy: 19.1 kcal/mol

reactant: C/N=C(\N)[C:1](CS)([NH2:2])[NH2:3]
product: C/N=C(\N)[C:1](CS)=[NH:2].[NH3:3]
bonds: broken C1–N3, N2–H4; formed N3–H4
reaction energy: 11.9 kcal/mol

reactant: C/N=C(\N)[C:1](N)(N)[CH2:2][SH:3]
product: C/N=C(\N)[CH:1](N)N.[CH2:2]=[S:3]
bonds: broken C1–C2, S3–H4; formed C1–H4
reaction energy: 31.5 kcal/mol